Isomers, calculated energies in kcal/mol (gas phase, no zero-point energy; best shapes found; ±0.6 kcal/mol)

isomer,energy
O[C@]1(Cl)C=C[C@@H]2S[C@@H]21,0.0
OC(Cl)/C=C\C1=CS1,45.4
[O-]/C(Cl)=C/C=C1\C[SH+]1,55.1
OC1(Cl)[CH-]C=C2[SH+]C21,59.7